Loss of acetaldehyde, calculated (gas phase, no zero-point energy; products apart; closed-shell steps only; ±0.6 kcal/mol)

(barrier, reaction energy; kcal/mol)
CCOP(C)C(C)=O>>CC=O.CPC(C)=O  78  23
CC(O)C(Cl)(Cl)N=N>>CC=O.NN=C(Cl)Cl  34  7
CC(O)CC(=C=O)C=S>>CC(=C=O)C=S.CC=O  93  16
CC(O)CC(=C=O)C=S>>C=C(C=O)C=S.CC=O  65  23
C=COC(C)(C=C)CO>>C=C=C(C)CO.CC=O  51  17
C=C=C(O)CC(C)O>>C=C=C(C)O.CC=O  91  15